Computed reactions, easiest found (gas phase, no zero-point energy; products apart; machine-learned potential, ±9 kJ/mol)

Reactant: CC(N=S)N(C)CCCl
Product: C/C=N/S.C=NCCCl
Barrier: 93 kJ/mol
Reaction energy: -1 kJ/mol

Reactant: CC(N=S)N(C)CCCl
Product: C/C(=N\S)N(C)CCCl
Barrier: 210 kJ/mol
Reaction energy: -107 kJ/mol